Easiest computed reactions found for Clc1ccc(-c2ccco2)cc1, by partner (gas phase, electronic energies; relative to separate molecules; from a machine-learned potential, ±1 kcal/mol)

- phosphaethene → ClC1=C[C@H]2CP[C@@H]1C=C2c1ccco1 (barrier 17.2 kcal/mol, reaction energy -9.8 kcal/mol)
- formonitrile oxide → Clc1ccc([C@]23C=NO[C@H]2C=CO3)cc1 (barrier 18.0 kcal/mol, reaction energy -26.4 kcal/mol)
- hydrogen bromide → Clc1ccc(C2=CC(Br)CO2)cc1 (barrier 22.9 kcal/mol, reaction energy -3.8 kcal/mol)
- cyclopentadiene → Clc1ccc([C@]23OC=C[C@H]2[C@@H]2C=C[C@H]3C2)cc1 (barrier 26.2 kcal/mol, reaction energy -10.5 kcal/mol)
- borane → BC1(c2ccc(Cl)cc2)C=CCO1 (barrier 27.1 kcal/mol, reaction energy -6.9 kcal/mol)
- vinyl alcohol → O[C@H]1C[C@@]2(c3ccco3)C=C[C@]1(Cl)C=C2 (barrier 38.4 kcal/mol, reaction energy 4.2 kcal/mol)
- pyrrole → ClC1=CC=C(c2ccco2)[C@H]2[C@@H]1[C@@H]1C=C[C@H]2N1 (barrier 38.9 kcal/mol, reaction energy 24.5 kcal/mol)
- hydroxyborane → OBC1C=CO/C1=C1\C=CC(Cl)=CC1 (barrier 39.2 kcal/mol, reaction energy 13.4 kcal/mol)
- methylborane → CBC1C=C(c2ccco2)CC=C1Cl (barrier 39.4 kcal/mol, reaction energy -3.5 kcal/mol)
- furan → ClC1=C[C@H]2C(=C3OC=C[C@H]3[C@@H]3C=CO[C@@H]32)C=C1 (barrier 44.1 kcal/mol, reaction energy 16.9 kcal/mol)